Easiest reactions found, calculated (gas phase, electronic energies; closed-shell steps only; from a machine-learned potential, ±3 kJ/mol)

# CCCN=C=[O+][BH2-][Si]1(S)N=C1O

| product | barrier (kJ/mol) | reaction energy (kJ/mol) | kind |
|---|---|---|---|
| CCC/N=C1/O[BH2-][Si](=[SH+])N=C1O | 57 | -134 | [1,4] shift of a group |

---

# SSN1C=CCC1

| product | barrier (kJ/mol) | reaction energy (kJ/mol) | kind |
|---|---|---|---|
| S=S1C2CCCN21 | 116 | +51 |  |

---

# C=C(C=O)N(C)CC#CCC

| product | barrier (kJ/mol) | reaction energy (kJ/mol) | kind |
|---|---|---|---|
| C=[N+](CC#CCC)/C(C)=C\[O-] | 320 | +72 | [1,4] hydrogen shift |